Isomers by computed energy, kcal/mol (gas phase, no zero-point energy; best shapes found; machine-learned potential, ±0.6 kcal/mol)

isomer,energy
OC(=S)/C=C1/NOCS1,0
OC(S)=C=C1NOCS1,38
O=C(S)C#CNOCS,44
OC(=S)C#CNOCS,44
[O-]C(S)=C=C1[NH2+]OCS1,60

isomer,energy
COC(=O)CC(=O)S,0
COC(=O)C(=O)CS,11
COC(=O)/C(O)=C\S,14
COC(=O)C1(O)CS1,16

isomer,energy
CSC1(N)CN1C(=O)F,0
CSC(=N)C/C(O)=N/F,30
CSC1(N)CC(=O)N1F,42

isomer,energy
N=C1CCNC(F)C1,0
CC(F)NCCC#N,2
CCNC(F)CC#N,3
NC1=CCNC(F)C1,3
C=C1CCNC(F)N1,7
N=CCC(=N)CCF,19
[NH-]C1=CC[NH2+]C(F)C1,60

isomer,energy
CNC(C)(Cl)CC#N,0
CNC(C)(Cl)C1=NC1,42
C/[NH+]=C(C)\C([NH-])=C/Cl,56

isomer,energy
C=C=C(O)CC(=N)SC,0
C#C[C@]1(O)C[C@]1(N)SC,19
C=C1O[C@]12C[C@]2(N)SC,31

isomer,energy
ClCc1cnc[nH]1,0
ClCC1=NCN=C1,16
ClCC1C=NC=N1,18

isomer,energy
O=C1OCC(Br)C1=O,0
O=C1OCC=C1OBr,33
O=C=C(CC=O)OBr,59

isomer,energy
CC1=NC=C=C(N)SC1,0
C=C(C)S/C(N)=C1C=N/1,31
C=C(C)N1C=C1C(N)=S,34
C=C(C)N1C=C1C(=N)S,47

isomer,energy
C=CC1(N)OC[SiH2]C1=C,0
C#CC(N)(C=C)OC[SiH3],40
[SiH3]COC12C=CC[C-]1[NH2+]2,66